Lowest calculated barriers found (gas phase, no zero-point energy; products apart)

# C=CC(=O)CC(=C)O
* C=CC1(O)CC(=O)C1, barrier 1.66 ± 0.01 eV   ΔE = +0.35 ± 0.01 eV
* C=C=O.C=CC(=C)O, barrier 1.67 ± 0.01 eV   ΔE = +1.13 ± 0.01 eV
* C=C(O)CCC=C=O, barrier 1.69 ± 0.01 eV   ΔE = +0.26 ± 0.01 eV
* CC1CC(=O)CC1=O, barrier 1.97 ± 0.01 eV   ΔE = -1.14 ± 0.01 eV
* C=CC(=O)CC(C)=O, barrier 2.60 ± 0.02 eV   ΔE = -0.46 ± 0.01 eV
* C=C1CC(=O)CCO1, barrier 2.73 ± 0.01 eV   ΔE = -0.30 ± 0.01 eV
* C=C(O)[C@@H]1C(=O)[C@@H]1C, barrier 3.07 ± 0.09 eV   ΔE = +1.04 ± 0.01 eV
* C=C=C(O)CC(=C)O, barrier 3.22 ± 0.01 eV   ΔE = +1.19 ± 0.01 eV
* O=C1C=C(O)CCC1, barrier 3.34 ± 0.02 eV   ΔE = -1.16 ± 0.01 eV